Computed activation energies (gas phase, no zero-point energy)

{
 "reactant": "N#CC(=S)CC=O",
 "reactions_kcal_mol": [
  {
   "product": "C=C(S)C#N.[C-]#[O+]",
   "barrier": 30,
   "error": 1,
   "type": "loss of carbon monoxide"
  },
  {
   "product": "N#C/C(S)=C\\C=O",
   "barrier": 55,
   "error": 1,
   "type": "[1,3] hydrogen shift"
  },
  {
   "product": "N#CC(=S)/C=C/O",
   "barrier": 57,
   "error": 1,
   "type": "[1,3] hydrogen shift"
  },
  {
   "product": "N#CC(=S)/C=C\\O",
   "barrier": 60,
   "error": 1,
   "type": "[1,3] hydrogen shift"
  },
  {
   "product": "N#CC1=CCOS1",
   "barrier": 74,
   "error": 2
  }
 ]
}
{
 "reactant": "C=CCC(=S)CNC(C)=O",
 "reactions_kcal_mol": [
  {
   "product": "C=C/C=C(/[S-])C/[NH+]=C(/C)O",
   "barrier": 33,
   "error": 1,
   "type": "[1,6] hydrogen shift"
  },
  {
   "product": "C=CCC(=S)C/N=C(\\C)O",
   "barrier": 49,
   "error": 1,
   "type": "[1,3] hydrogen shift"
  },
  {
   "product": "CC(=O)N/C=C1/CCCS1",
   "barrier": 53,
   "error": 1
  },
  {
   "product": "CC1=NCC(=S)CC(C)O1",
   "barrier": 59,
   "error": 1
  },
  {
   "product": "CC(=O)NCC(=S)C1CC1",
   "barrier": 64,
   "error": 2
  },
  {
   "product": "C#C.C=C(S)CNC(C)=O",
   "barrier": 66,
   "error": 1,
   "type": "loss of acetylene"
  },
  {
   "product": "C=CCC(=S)CNC(=C)O",
   "barrier": 68,
   "error": 1,
   "type": "[1,3] hydrogen shift"
  },
  {
   "product": "CC(=O)N1CCCC(=S)C1",
   "barrier": 82,
   "error": 1
  },
  {
   "product": "C.C=CCC(=S)CN=C=O",
   "barrier": 87,
   "error": 1,
   "type": "loss of methane"
  }
 ]
}
{
 "reactant": "C=CCC(=S)OC(C)=O",
 "reactions_kcal_mol": [
  {
   "product": "C=CC=C=S.CC(=O)O",
   "barrier": 36,
   "error": 1,
   "type": "loss of acetic acid"
  },
  {
   "product": "C=CCC(C)=O.O=C=S",
   "barrier": 45,
   "error": 1
  },
  {
   "product": "CC(=O)OC1C=CCS1",
   "barrier": 50,
   "error": 1
  },
  {
   "product": "C=C1OCCCC(=S)O1",
   "barrier": 63,
   "error": 1
  },
  {
   "product": "C=CCC1(S)OC(=C)O1",
   "barrier": 69,
   "error": 1
  }
 ]
}
{
 "reactant": "COCCC([SiH3])=S",
 "reactions_kcal_mol": [
  {
   "product": "COCCC1[SiH2]S1",
   "barrier": 54,
   "error": 1
  },
  {
   "product": "COCCC(=[SiH2])S",
   "barrier": 55,
   "error": 2,
   "type": "[1,3] hydrogen shift"
  },
  {
   "product": "COC/C=C/S[SiH3]",
   "barrier": 57,
   "error": 1
  },
  {
   "product": "COC/C=C(/[SiH3])S",
   "barrier": 61,
   "error": 1,
   "type": "[1,3] hydrogen shift"
  },
  {
   "product": "C.S=C1CCO[SiH2]1",
   "barrier": 72,
   "error": 1,
   "type": "loss of methane"
  },
  {
   "product": "CCC(=S)[SiH2]OC",
   "barrier": 74,
   "error": 1
  },
  {
   "product": "CC(=S)CCO[SiH3]",
   "barrier": 85,
   "error": 2
  },
  {
   "product": "C=O.CCC([SiH3])=S",
   "barrier": 91,
   "error": 2,
   "type": "loss of formaldehyde"
  }
 ]
}
{
 "reactant": "CC(=O)OC(C)=S",
 "reactions_kcal_mol": [
  {
   "product": "C=C=O.CC(=O)S",
   "barrier": 36,
   "error": 1,
   "type": "loss of ketene"
  },
  {
   "product": "C=C=S.CC(=O)O",
   "barrier": 40,
   "error": 1,
   "type": "loss of acetic acid"
  },
  {
   "product": "C=C(S)OC(C)=O",
   "barrier": 61,
   "error": 1,
   "type": "[1,3] hydrogen shift"
  }
 ]
}
{
 "reactant": "S=CCc1ccco1",
 "reactions_kcal_mol": [
  {
   "product": "[S-]C/C=C1\\C=CC=[O+]1",
   "barrier": 42,
   "error": 1,
   "type": "[1,2] hydrogen shift"
  },
  {
   "product": "S/C=C/c1ccco1",
   "barrier": 55,
   "error": 1,
   "type": "[1,3] hydrogen shift"
  },
  {
   "product": "C=C1C=CC(C=S)O1",
   "barrier": 72,
   "error": 2,
   "type": "[1,5] shift of a group"
  },
  {
   "product": "[S-][C@@H]1CC2=[O+][C@H]1C=C2",
   "barrier": 80,
   "error": 2,
   "type": "ring closure (ring of 5)"
  },
  {
   "product": "O/C=C\\C=C=CC=S",
   "barrier": 82,
   "error": 1
  },
  {
   "product": "S=C1CC12C=CCO2",
   "barrier": 87,
   "error": 1
  }
 ]
}